Calculated relative energies of isomers, kcal/mol (electronic energies, gas phase; best shapes found; machine-learned potential)

CC1=C(C)C(S)=C(F)C1 < CC1=CC(F)C(S)=C1C < CC1=C(C)C(F)C=C1S < CC1=C(C)C(F)(S)C=C1 ≈ CC1=C(C)C(S)C(F)=C1
0, 1 ± 1, 2 ± 1, 3 ± 1, 3 ± 1

---

C[C@@H]1NC[C@H](N)/C1=C\F < C/C=N/CC(N)/C=C\F < CNC(C)/C(C=N)=C/F
0, 11 ± 1, 15 ± 1

---

C/N=C(N)/C(C)=C/N < C/N=C1\N[C@@H](N)[C@@H]1C < CN=C=C(C)C(N)N
0, 10 ± 1, 23 ± 1

---

C=CC(=S)OBF < FC1CBOC1=S < FC1=C(S)OBC1 < OBCC(F)=C=S
0, 30 ± 1, 38 ± 1, 51 ± 1

---

CC(N)(S)CC=O < CC(N)(C=O)CS < CC([NH3+])(C=O)[CH-]S < CC([NH3+])([C-]=O)CS
0, 2 ± 1, 56 ± 1, 60 ± 1

---

C=C1C=C(F)SC1 < C=C(C=C=S)CF < FC(=S)C=C1CC1 < FC1(C=C=S)CC1 < F/C(S)=C/C1=CC1
0, 18 ± 1, 25 ± 1, 28 ± 1, 49 ± 1

---

C=CCC(=N)CC < C=CCC1(N)CC1 < C[C@@H]1C[C@@]2(N)C[C@@H]12 < CC1CC2(CC2)N1 < C=CCC1([NH3+])[CH-]C1
0, 13 ± 1, 16 ± 1, 22 ± 1, 86 ± 1

---

C[C@H]1OC(=N)[C@@H]2SCC[C@H]12 < C[C@@H](O)[C@H]1CCS[C@@H]1C#N < N=C[C@]12C[C@@H](O)[C@H]1CCS2 < C[C@@H](O)[C@H]1CCSC1=C=N < C=C[C@@H](C(=S)C=N)[C@@H](C)O
0, 6 ± 1, 27 ± 1, 30 ± 1, 39 ± 1

---

CCC1=C(S)CN=N1 < CCC1N=NC=C1S < CCC1N=NCC1=S < CCC1N=[NH+]C=C1[S-] < CC/C=C(/[S-])C[N+]#N
0, 2 ± 1, 4 ± 1, 6 ± 1, 39 ± 2

---

COC1COC(S)=C1S < CO[C@@H]1CO[C@H]2S[C@@]12S < COC(CS)C(=S)C=O < CO[C@@H]1CO[C@@H](S)C1=S < COC(CO)C(=S)C=S
0, 2 ± 1, 4 ± 1, 6 ± 1, 11 ± 1